Computed reactions and their energies (gas phase, electronic energies; reactants and products apart; closed-shell steps only)

Reactions of O=CCl.[SiH4]
→ C=O.[SiH3]Cl: ΔE -24.3 ± 0.3 kcal/mol
→ [SiH3]OCCl: ΔE -36.8 ± 0.3 kcal/mol
→ Cl.O=C[SiH3]: ΔE 3.1 ± 0.3 kcal/mol

Reactions of C=C/C(CO)=C(/C)SC
→ C=O.CC=C=C(C)SC: ΔE 29.0 ± 0.6 kcal/mol
→ CS/C(C)=C1/COC1C: ΔE 7.8 ± 0.6 kcal/mol
→ C.C=C=C(CO)C(C)=S: ΔE 21.9 ± 0.6 kcal/mol
→ C=C=C(C=C)CO.CS: ΔE 35.3 ± 0.6 kcal/mol
→ CC1=C(CO)C(C)CS1: ΔE -22.8 ± 0.6 kcal/mol

Reactions of CBC.O=Cc1ccccc1
→ CB(C)OCc1ccccc1: ΔE -51.6 ± 0.8 kcal/mol
→ CB(C)C1C=CC(C=O)=CC1: ΔE 3.0 ± 0.8 kcal/mol
→ CB(C)[C@@H]1C=CC=C[C@H]1C=O: ΔE 5.6 ± 0.8 kcal/mol
→ CB(C)C1C=CCC(C=O)=C1: ΔE -1.8 ± 0.8 kcal/mol
→ CB(C)C1(C=O)C=CCC=C1: ΔE 4.1 ± 0.8 kcal/mol
→ CB(C)[C@H]1C=C[C@H](C=O)C=C1: ΔE 7.7 ± 0.8 kcal/mol
→ CBCC1C=CCC(C=O)=C1: ΔE 11.4 ± 0.8 kcal/mol
→ CBCC1C=CCC=C1C=O: ΔE 11.1 ± 0.8 kcal/mol

Reactions of CN(C)C=O.CNC
→ CN(C)C(O)N(C)C: ΔE 1.0 ± 0.6 kcal/mol
→ CN(C)C(=O)N(C)C.[H][H]: ΔE 4.8 ± 0.6 kcal/mol
→ CNCC(O)N(C)C: ΔE 0.3 ± 0.6 kcal/mol
→ CNC(OC)N(C)C: ΔE 6.5 ± 0.6 kcal/mol